Isomers by computed energy, kcal/mol (electronic energies, gas phase; best shapes found; ±0.6 kcal/mol)

CS[C@@H]1CO[C@H]([SiH2]Cl)C1  0
CS[SiH2][C@@H]1C[C@H](Cl)CO1  13
CS[SiH2]/C=C/C(Cl)CO  18
CS[SiH2]/C=C\C(Cl)CO  18